Hydrogen transfer between molecules: 6 computed examples (gas phase, no zero-point energy; relative to separate molecules; products in contact; closed-shell steps only; ±2 kcal/mol)

barrier, reaction energy in kcal/mol
C1=NC2CN2N1.C=C1PCC1=S | C1=NC2C[N+]2=N1.CC1=C([S-])CP1 | 42.0 | +22.3
C=CNCS.CSc1csnc1C | C=C[N-]CS.CSC1=C(C)N=[S+]C1 | 60.3 | +56.1
CC1(PN)CC1.NSN=S | CC1([P-]N)CC1.N/[S+]=N\S | 24.8 | +21.4
CC1=C(S)SC1.O=C=C1NCS1 | C=C1CSC1=[SH+].[O-]/C=C1\NCS1 | 31.7 | +3.9
BrC1C=CP1.CC1=NSOC1 | BrC1C=C[P-]1.CC1CO[S+]=N1 | 27.3 | +23.7
NC=C=C=C=O.O/N=C1\CNN1 | NC=C=C=C[O-].O=NC1=[NH+]NC1 | 42.5 | +28.0